Calculated relative energies of isomers, kJ/mol (gas phase, no zero-point energy; best shapes found; ±2 kJ/mol)

O=CC1CN=CSC1 < O=CCC1C=NCS1 < C=NCS/C=C/C=O < C=NCC(C=O)C=S < C=N[C@H]1S[C@@H]1/C=C\O < C=NCSC=C=CO
0, 4, 95, 110, 111, 208

---

C[C@H]1S[C@@H]2CN[C@H]1C2=N < CCSC1CN=CC1=N < C=CSC1CNC=C1N < C[C@H]1S[C@@H]2CN3[C@H]1[C@]23N < C=NC1C([NH-])=C[SH+]C1C
0, 10, 63, 109, 210

---

C=COSCC < CCC/C=[O+]\[S-] < C=CO[S+]([CH2-])C < C=CO[SH+][CH-]C
0, 78, 134, 150

---

CCC1=CCC=C(C=O)O1 < CCC(=O)/C=C\C=C\C=O < CC[C@]12C=CC[C@@]1(C=O)O2 < CC[C@]12CC=C[C@@]1(C=O)O2 < CC/C(O)=C/CC=C=C=O
0, 5, 51, 55, 129

---

C/C(O)=C/NC=N < CC1=CNC(N)O1 < C/C([O-])=C/NC=[NH2+]
0, 19, 58

---

C=CC1=NCOC1 < C=C=C=NCOC < C=C[C]/N=C\OC
0, 202, 230